Loss of carbon dioxide, calculated barrier and reaction energy (gas phase, no zero-point energy; products apart; closed-shell steps only)

barrier, reaction energy in kcal/mol
CC(=C=S)OC=O → CC#CS.O=C=O: 53.8 ± 0.5, -13.8 ± 0.5
C[C@H](S)[C@](C)(ON)C(=O)O → C[C@H](S)[C@H](C)ON.O=C=O: 80.4 ± 0.7, -5.6 ± 0.7
CC(=C=S)OC=O → CC=C=S.O=C=O: 80.5 ± 2.1, -25.3 ± 0.5
C=C1COC(=O)N1C → CN=C1CC1.O=C=O: 62.9 ± 0.6, +30.5 ± 0.6
CCCC(CC)OC=O → CCCCCC.O=C=O: 77.0 ± 0.4, -15.7 ± 0.4
CO/C(F)=C(\C)C(=O)O → C/C=C(/F)OC.O=C=O: 59.4 ± 0.6, -2.4 ± 0.6
CC1=C(C(=O)O)C(=O)C1 → CC1=CC(=O)C1.O=C=O: 72.7 ± 0.4, -3.9 ± 0.4